Calculated relative energies of isomers, kcal/mol (gas phase, no zero-point energy; best shapes found; ±0.6 kcal/mol)

isomer,energy
CC[SiH]1C=C(C)C=C1C,0
C=C(C)[SiH](C#CC)CC,23
C=C=C1[SiH](CC)C1(C)C,52

---

isomer,energy
C=CC(N/C=C\C)OC(C)=O,0
C=C[C@@H](O)N1C=CC[C@@]1(C)O,7
C=CC(O)N/C=C\CC(C)=O,10

---

isomer,energy
C[C@@H]1COC[C@@H](C)C1(C)F,0
C[C@@H]1COC(C)(C)[C@@]1(C)F,0
C=C(C)[C@@](C)(F)[C@H](C)CO,14

---

isomer,energy
N=C[C@H](Br)C/C=C/[C@@H]1CO1,0
C=C[C@@H](/N=C/CBr)[C@@H]1CO1,6
C=C[C@@H](N/C=C/Br)[C@@H]1CO1,13

---

isomer,energy
Cc1cc(C)c(C)o1,0
CC#CC(C)C(C)=O,31
CC#C/C(C)=C(\C)O,36
C=C(O)C(C)C#CC,42
C=C=C1[C@@H](C)[C@@]1(C)O,63
CC1=C=C(C)C(C)O1,63

---

isomer,energy
CC1NCN(C)S1,0
C=NCNC(C)S,6
C/C=N/CN(C)S,11
C/C=N/C[NH+](C)[S-],21
C[C-]1NC[NH+](C)S1,65